Calculated relative energies of isomers, kcal/mol (gas phase, electronic energies; best shapes found; machine-learned potential, ±0.5 kcal/mol)

isomer,energy
C[C@]1(F)CN[C@H](CN)O1,0.0
CNC(CN)CC(=O)F,0.6
CN[C@H]1O[C@](C)(F)[C@H]1N,16.0
C=C(F)OC(CN)NC,26.4

isomer,energy
CSCS(=O)(=O)O,0.0
CSS(=O)(=O)CO,12.2
CSC=S(=O)(O)O,45.7
O=S1(O)(O)CSC1,53.8

isomer,energy
C[C@]12C=CC[C@H](CC1)C2=O,0.0
C=CC1(C)C=CCCC1=O,14.5
C[C@H]1[C@@]2(C)C=CC=C[C@@]12O,23.7
C=CC1(C)C=CCC=C1O,24.0
C=C[C@]1(C)C[C@H]2C[C@H]2C1=O,24.4

isomer,energy
C=C1S[C@H](C)[C@@H](C)C1(C)C,0.0
C=C1SC(C)(CC)C1(C)C,15.5
C/C=C(\C)C(C)(C)C(C)=S,18.4
C=C(S)C(C)(C)/C(C)=C/C,21.9
C/C=C(\C)[C@]1(C)C[C@]1(C)S,28.4

isomer,energy
CC/C(=C/P)O[SiH3],0.0
CCC(=O)C([SiH3])P,7.9
CC[C@H]1OP[C@H]1[SiH3],12.6
CC/C(O)=C(/[SiH3])P,14.9
CC/C(=C/[SiH3])OP,18.3
CC[C@]1(O)P[C@H]1[SiH3],19.3

isomer,energy
C#CC(=O)NN(S)C=C,0.0
C#CC(=O)SN(N)C=C,4.1
C#CC1(O)NN(C=C)S1,24.9
C#C/C(O)=[NH+]/N([S-])C=C,33.4

isomer,energy
CC(=O)S/C(N)=C\C=O,0.0
CC(=O)SC1(N)C=CO1,28.8
CC(=S)OC1C=C(N)O1,32.7

isomer,energy
C=NC(=C)CO,0.0
OCC1=NCC1,0.4
O/C=C1\CCN1,7.8

isomer,energy
C/N=C/C(C)=P/F,0.0
CC1=P2(F)C1N2C,0.1
[CH2-]N1C2C(C)[P+]21F,27.0

isomer,energy
C=NC(=C)C#CN,0.0
NC=C=C1C=NC1,5.2
N=C=C=C1CNC1,14.1
N=C=CC12CN1C2,15.0
CC1(C#CN)C=N1,18.2
NC#CC12CN1C2,27.0